Calculated reactions and barriers (gas phase, no zero-point energy; relative to separate molecules; products in contact; closed-shell steps only; machine-learned potential)

reactant: BCN(F)[O:4][OH:5].O=[N:1]C[CH:2]1C[S:3]1
product: BCN(F)[O-:4].O=[N+:1]1C[CH:2]([OH:5])C[S:3]1
bonds: broken C2–S3, O4–O5; formed N1–S3, C2–O5
barrier: 2.06 ± 0.04 eV
reaction energy: -2.21 ± 0.09 eV